Calculated reactions, lowest barriers found (gas phase, no zero-point energy; relative to separate molecules; from a machine-learned potential, ±0.019 eV)

reaction, barrier, reaction energy (eV)
COC1CS1.S>>COC(S)CS  1.49  -0.77